Loss of carbon dioxide, calculated barrier (gas phase, electronic energies; closed-shell steps only; ±0.5 kcal/mol)

barrier in kcal/mol
O=C(O)C1C=N1 | C1=CN1.O=C=O | 49.6
C=CP(C)OC=O | C/C=P/C.O=C=O | 55.6
O=C(O)C1C=N1 | C1=NC1.O=C=O | 59.5
C=CP(C)OC=O | C=CPC.O=C=O | 64.1
C=C(OCO)C(C)C(=O)O | C=C(CC)OCO.O=C=O | 73.8
O=C(O)CC1C=N1 | CC1C=N1.O=C=O | 78.0
CCP(O)OC(=O)S | CCP(O)S.O=C=O | 45.1